Calculated reactions, lowest barriers found (electronic energies, gas phase; products apart; closed-shell steps only; from a machine-learned potential)

Start: C[C@H]1C[C@@]1(N)CC=O

| product | barrier (kcal/mol) | reaction energy (kcal/mol) | kind |
|---|---|---|---|
| C=C(N)C(C)CC=O | 45.9 ± 0.6 | -9.5 ± 0.6 |  |
| C[C@H]1C[C@@]12C[C@H](O)N2 | 53.9 ± 0.6 | 14.7 ± 0.6 |  |
| CC1C/C1=C/C=O.N | 59.0 ± 0.6 | 24.7 ± 0.6 | loss of ammonia |
| CCC/C(N)=C/C=O | 66.4 ± 2.1 | -23.0 ± 0.6 |  |
| CC(C)/C(N)=C/C=O | 70.7 ± 0.6 | -23.5 ± 0.6 |  |
| C[C@H]1C[C@@]1(N)/C=C/O | 71.3 ± 0.6 | 9.6 ± 0.6 | [1,3] hydrogen shift |

Start: C[C@@H](C1CC1)[C@H](C)CCl

| product | barrier (kcal/mol) | reaction energy (kcal/mol) | kind |
|---|---|---|---|
| C=C(C)C(C)C1CC1.Cl | 58.4 ± 0.6 | 17.3 ± 0.6 | loss of hydrogen chloride |
| C=C(C)[C@H](C)[C@H](C)CCl | 74.9 ± 2.1 | -8.0 ± 0.6 |  |